Isomers by computed energy, kJ/mol (electronic energies, gas phase; best shapes found)

C/C=C(C)/C=C(/C)C(=O)Cl  0
C=C(/C=C(/C)C(=O)Cl)CC  9 ± 3
CCC(C)=C=C(C)C(=O)Cl  30 ± 3
C/C=C(/C)C1=C(C)C1(O)Cl  148 ± 3
C=C(CC)C1=C(C)C1(O)Cl  160 ± 3

CC(P)C(=O)OCN  0
C[C@H]1PO[C@H]1OCN  82 ± 2
C/C(P)=C(/O)OCN  102 ± 2

N#CNCc1ccc(F)cc1  0
N=C=NCc1ccc(F)cc1  16 ± 3
N=C=N/C=C1/C=CC(F)=CC1  120 ± 3
C=C1C=CC(F)=CC1NC#N  121 ± 3

CCC(C)C(=N)CS  0
CC[C@H](C)[C@@]1(N)CS1  4 ± 2
CC/C(C)=C(/N)CS  10 ± 2

CCC1C=NC(=O)NC1  0
CC[C@H]1C=NC(=O)[C@@H]1N  29 ± 3
C=C(/C=N\C(N)=O)CC  33 ± 3
CC/C(=C/N=C=O)CN  49 ± 3
CCC(/C=N\C=O)=C\N  81 ± 3
NCC1(/C=N\C=O)CC1  156 ± 3

O=C1C=C(Cl)CP1  0
OC1=PCC(Cl)=C1  16 ± 2
O=C1[C@H]2[C@@H](Cl)CP12  116 ± 2
O=C=CC(Cl)C=P  130 ± 2
C=C(Cl)/C=C1/OP1  156 ± 2
OC1=C=C(Cl)CP1  233 ± 2

C/C=C\C=N/C=O  0
CC1=CO[C@H]2N[C@@H]12  63 ± 2
C[C@H](C=O)[C@H]1C=N1  118 ± 2
C/C=C/OC1C=N1  174 ± 2
C/C=C\OC1C=N1  176 ± 2

O=C(CF)NCS  0
OC(CF)NC=S  36 ± 2
NC(S)C(=O)CF  70 ± 2
NC(O)(C=S)CF  85 ± 2
NC(S)/C(O)=C/F  102 ± 2
O[C@]1(CF)N[C@H]1S  149 ± 2

N=CC(=O)S  0
NC1SC1=O  34 ± 2
[NH2+]=CC(=O)[S-]  53 ± 2

C/[N+]([O-])=C(/C=N)CN=O  0
C/N=C(/C=[NH+]\[O-])CN=O  28 ± 3
CN1ONC=C1CN=O  150 ± 3